Calculated reaction energies (electronic energies, gas phase; products apart; machine-learned potential)

CC(C)=[N:1][SH:2] → CC(C)=[NH+:1][S-:2] ([1,2] hydrogen shift): broken S2–H3; formed N1–H3; reaction energy 3 ± 1 kcal/mol

CC([CH3:1])=[N:2]S → CC(=[CH2:1])[NH:2]S ([1,3] hydrogen shift): broken C1–H3; formed N2–H3; reaction energy 10 ± 1 kcal/mol

CC(=N[SH:2])[CH3:1] → CC(N=[S:2])=[CH2:1].[H:3][H:4] (loss of hydrogen): broken C1–H3, S2–H4; formed H3–H4; reaction energy 52 ± 2 kcal/mol

* * *

CC(=S)[CH:1](C=[NH:2])[C:3](C)(C)[SH:4] → CC(=S)/[CH:1]=C/[NH2:2].C[C:3](C)=[S:4] (fragmentation): broken C1–C3, S4–H5; formed N2–H5; reaction energy 11 ± 1 kcal/mol

CC(=[S:1])[CH:2](C=N)[C:3](C)(S)[CH3:4] → C/C([SH:1])=[CH:2]/C=N.C[C:3](S)=[CH2:4] (fragmentation): broken C2–C3, C4–H5; formed S1–H5; reaction energy 21 ± 1 kcal/mol

CC(=S)[CH:1](C=[NH:2])[C:3](C)(S)[CH3:4] → CC(=S)/[CH:1]=C/[NH2:2].C[C:3](S)=[CH2:4] (fragmentation): broken C1–C3, C4–H5; formed N2–H5; reaction energy 15 ± 1 kcal/mol

CC(=[S:1])[CH:2](C(C)(C)S)[CH:3]=[NH:4] → CC1=[C:2](C(C)(C)S)[CH:3]([NH2:4])[S:1]1 (rearrangement): broken C2–H5; formed S1–C3, N4–H5; reaction energy -1 ± 1 kcal/mol

CC(=S)C(C=N)[C:1](C)([CH3:2])[SH:3] → CC(=S)C(C=N)[C:1](C)=[CH2:2].[SH2:3] (loss of hydrogen sulfide): broken C1–S3, C2–H4; formed S3–H4; reaction energy 20 ± 1 kcal/mol

CC(=[S:1])[CH:2](C(C)(C)S)[CH:3]=[NH:4] → CC1=[C:2](C(C)(C)S)[CH2:3][NH:4][S:1]1 (rearrangement): broken C2–H5; formed S1–N4, C3–H5; reaction energy 1 ± 1 kcal/mol